Loss of ammonia: 12 computed examples (electronic energies, gas phase; products apart; closed-shell steps only; ±0.6 kcal/mol)

barrier, reaction energy in kcal/mol
- C[C@@H](N)[C@@](C)(O)N(C)N → C=CC(C)(O)N(C)N.N: 79.0, 21.3
- CC1=C(CN)CCN(N)C1 → C=C1CCN(N)CC1=C.N: 59.4, 14.8
- CN(N)C[SiH2]CBr → C/N=C/[SiH2]CBr.N: 65.3, -8.9
- CC1(N)CNC(=O)C1 → CC1=CNC(=O)C1.N: 69.8, 14.1
- NC(=O)C(O)C(=S)CO → N.O=C1OCC(=S)C1O: 53.8, 19.6
- C/N=C/C(C)(C)C(C)N → C=CC(C)(C)/C=N/C.N: 74.7, 17.5
- N[C@@]1(O)CC[C@@H]1O → N.O=C1CCC1O: 40.9, 11.4
- CN(N)C[SiH2]CBr → C/N=C\[SiH2]CBr.N: 66.7, -5.3
- C[C@]1(C=O)C[C@@H](N)O[C@@]1(C)Cl → C[C@]1(C=O)C=CO[C@@]1(C)Cl.N: 70.6, 24.3
- C=CC#CNN → C=C=C=C=N.N: 71.0, -2.4
- NOC/C=N\O → N.O=C/C=N\O: 62.8, -31.0
- CC(=S)[C@@H]1CCC[C@]1(C)N → C=C1CCCC1C(C)=S.N: 74.5, 17.0